Easiest reactions found, calculated (gas phase, no zero-point energy; reactants and products apart)

From BC[C@]1(C)N[C@@H]1N=N

| product | barrier (kcal/mol) | reaction energy (kcal/mol) |
|---|---|---|
| BCC1(C)[CH-][NH2+]1.N#N | 27.4 ± 0.6 | +0.1 ± 0.6 |
| B/C=C(/C)N/C=N\N | 32.5 ± 0.6 | -29.3 ± 0.6 |
| BN=NC1NC1(C)C | 44.9 ± 0.6 | -24.6 ± 0.6 |
| B/C=C(/C)C(N)N=N | 53.9 ± 0.6 | -12.7 ± 0.6 |

From CS[C@]1(N)CCC[C@]1(C)O

| product | barrier (kcal/mol) | reaction energy (kcal/mol) |
|---|---|---|
| CC1(O)CCCC1=N.CS | 52.8 ± 0.7 | +17.3 ± 0.7 |

From C=COSCC.CC12O[S+]1[C-]2CO

| product | barrier (kcal/mol) | reaction energy (kcal/mol) |
|---|---|---|
| CCSO[CH-]CC1(CO)[S+]2OC21C | 36.9 ± 2.2 | +35.7 ± 2.2 |
| C=C1OS[C@]1(CO)[C@H](C)OSCC | 37.8 ± 0.9 | -26.3 ± 0.9 |
| CCSOCCC1(C)OS/C1=C/O | 40.0 ± 0.9 | -26.3 ± 0.9 |
| CCSOCCOC[C-]1[S+]2OC12C | 59.3 ± 0.9 | -14.0 ± 0.9 |

From CSC(N)=C=C(C)C(N)=O

| product | barrier (kcal/mol) | reaction energy (kcal/mol) |
|---|---|---|
| CSC([NH-])=C=C(C)C(=[NH2+])O | 41.8 ± 0.7 | +37.5 ± 0.7 |
| C[SH+]C([NH-])=C=C(C)C(N)=O | 64.2 ± 0.7 | +51.0 ± 0.7 |